Computed reactions, easiest found (gas phase, electronic energies; reactants and products apart; closed-shell steps only)

Start: C=CC(=O)CCc1ccccc1.F
- O=C(CCF)CCc1ccccc1: Ea = 204 ± 4 kJ/mol; energy change -51 ± 4 kJ/mol  (addition)
- CC(F)C(=O)CCc1ccccc1: Ea = 206 ± 4 kJ/mol; energy change -58 ± 4 kJ/mol  (addition)
- C=C.O=C(F)CCc1ccccc1: Ea = 249 ± 4 kJ/mol; energy change -4 ± 4 kJ/mol
Start: C=CC(=O)CN(C)C.C=P
- CN(C)CC1=CCPCO1: Ea = 38 ± 3 kJ/mol; energy change -119 ± 3 kJ/mol  ([4+2] cycloaddition)
- C=C=C(CN(C)C)OPC: Ea = 149 ± 3 kJ/mol; energy change -35 ± 3 kJ/mol  (addition)
- C=CC(CN(C)C)OP=C: Ea = 162 ± 3 kJ/mol; energy change -103 ± 3 kJ/mol  (addition)
Start: N#C[C@](O)(CCl)[C@H]1CO1
- O=C(CCl)C1CO1.[C-]#[NH+]: Ea = 279 ± 3 kJ/mol; energy change +132 ± 3 kJ/mol
- N#C/C(=C/Cl)C1CO1.O: Ea = 318 ± 3 kJ/mol; energy change +48 ± 3 kJ/mol  (loss of water)
- N#C[C@]1(CCl)OC[C@@H]1O: Ea = 328 ± 3 kJ/mol; energy change -14 ± 3 kJ/mol
- N#C[C@]1(O)[C@@H](Cl)[C@@H]1CO: Ea = 361 ± 3 kJ/mol; energy change -9 ± 3 kJ/mol
- C1CO1.N#CC(=O)CCl: Ea = 375 ± 3 kJ/mol; energy change +96 ± 3 kJ/mol
Start: C=CCC(=O)C=C.Oc1ccccc1
- C=CC/C(O)=C/COc1ccccc1: Ea = 119 ± 2 kJ/mol; energy change -27 ± 2 kJ/mol  (addition)
- C=CCC(=O)CCC1C=CC=CC1=O: Ea = 126 ± 2 kJ/mol; energy change -29 ± 2 kJ/mol  (addition)
- C=CCC(=O)[C@H]1C[C@H]2C=C[C@@H]1C(O)=C2: Ea = 130 ± 3 kJ/mol; energy change +8 ± 2 kJ/mol  ([4+2] cycloaddition)
- C=CC(=O)C[C@H](C)[C@@H]1C=CC=CC1=O: Ea = 149 ± 2 kJ/mol; energy change -31 ± 2 kJ/mol  (addition)
Start: CC(=S)C1=C(C)COC1
- CC1=C2COCC2(C)S1: Ea = 159 ± 3 kJ/mol; energy change +55 ± 3 kJ/mol  (ring closure (ring of 4))
- C=C(C(C)=S)C(C)C=O: Ea = 227 ± 3 kJ/mol; energy change +4 ± 3 kJ/mol
- C/C([S-])=C1/C[O+]=CC1C: Ea = 227 ± 3 kJ/mol; energy change +191 ± 3 kJ/mol  ([1,2] hydrogen shift)
- CC1=[S+]C/C1=C(/C)C[O-]: Ea = 254 ± 3 kJ/mol; energy change +248 ± 9 kJ/mol  ([1,6] shift of a group)
- C=C1COC[C@]12S[C@H]2C: Ea = 286 ± 9 kJ/mol; energy change +25 ± 3 kJ/mol
- CC1COC/C1=C1/CS1: Ea = 309 ± 9 kJ/mol; energy change +59 ± 3 kJ/mol
Start: O=C(/C=C/CCO)CF
- C=CCC(=O)CF.C=O: Ea = 204 ± 3 kJ/mol; energy change +90 ± 3 kJ/mol  (loss of formaldehyde)
- C=C/C=C/C(=O)CF.O: Ea = 267 ± 3 kJ/mol; energy change +29 ± 3 kJ/mol  (loss of water)
- OCCC=C=C(O)CF: Ea = 313 ± 3 kJ/mol; energy change +103 ± 3 kJ/mol  ([1,3] hydrogen shift)
- O=C1C[C@H](CCO)[C@H]1F: Ea = 325 ± 3 kJ/mol; energy change +12 ± 3 kJ/mol
- O=C(CF)C1CCCO1: Ea = 333 ± 3 kJ/mol; energy change -31 ± 3 kJ/mol
- OC/C=C\C=C(\O)CF: Ea = 377 ± 3 kJ/mol; energy change +40 ± 3 kJ/mol  ([1,5] hydrogen shift)
- C/C=C/C(=O)CF.C=O: Ea = 383 ± 3 kJ/mol; energy change +72 ± 3 kJ/mol  (loss of formaldehyde)
Start: C/C(=C\N)C1=CNC1
- C=C(C=N)/C(C)=C/N: Ea = 125 ± 2 kJ/mol; energy change -76 ± 2 kJ/mol  (ring opening)
- CC(C=N)=C1CNC1: Ea = 321 ± 9 kJ/mol; energy change -8 ± 2 kJ/mol  ([1,5] hydrogen shift)
- C/C(CN)=C1/C=NC1: Ea = 361 ± 3 kJ/mol; energy change +2 ± 2 kJ/mol  ([1,5] hydrogen shift)
Start: CC(=O)/C=C\CC(=O)O.CS
- CSC(C)(O)/C=C\CC(=O)O: Ea = 158 ± 3 kJ/mol; energy change -36 ± 3 kJ/mol  (addition)
- CSC(CCC(=O)O)C(C)=O: Ea = 187 ± 3 kJ/mol; energy change -92 ± 3 kJ/mol  (addition)
- C/C(O)=C/C(CS)CC(=O)O: Ea = 209 ± 3 kJ/mol; energy change -54 ± 3 kJ/mol  (addition)
Start: N#CC(O)(CO)CBr
- C=O.N=C=C(O)CBr: Ea = 229 ± 2 kJ/mol; energy change +205 ± 2 kJ/mol  (loss of formaldehyde)
- Br.N#CC(=O)CCO: Ea = 265 ± 2 kJ/mol; energy change +53 ± 2 kJ/mol  (loss of hydrogen bromide)
- N#CC(Br)(CO)CO: Ea = 275 ± 2 kJ/mol; energy change +10 ± 2 kJ/mol
- O=C(CO)CBr.[C-]#[NH+]: Ea = 296 ± 2 kJ/mol; energy change +127 ± 2 kJ/mol
- N#C/C(=C/Br)CO.O: Ea = 319 ± 2 kJ/mol; energy change +63 ± 2 kJ/mol  (loss of water)
- N#C/C(=C/O)CBr.O: Ea = 334 ± 2 kJ/mol; energy change +26 ± 2 kJ/mol  (loss of water)
- N=C1OCC1(O)CBr: Ea = 338 ± 2 kJ/mol; energy change +48 ± 2 kJ/mol
- CBr.N#CC(=O)CO: Ea = 401 ± 2 kJ/mol; energy change +73 ± 2 kJ/mol  (loss of bromomethane)
- C=O.N#CC(O)CBr: Ea = 427 ± 2 kJ/mol; energy change +95 ± 2 kJ/mol  (loss of formaldehyde)
- CO.N#CC(=O)CBr: Ea = 440 ± 2 kJ/mol; energy change +97 ± 2 kJ/mol  (loss of methanol)
Start: N#CCC(O)(C#N)CC(F)F
- C=C=N.N#CC(=O)CC(F)F: Ea = 227 ± 3 kJ/mol; energy change +176 ± 3 kJ/mol
- C=C=N.N#C/C(O)=C/C(F)F: Ea = 289 ± 3 kJ/mol; energy change +197 ± 3 kJ/mol
- N#CCC(=O)CC(F)F.[C-]#[NH+]: Ea = 297 ± 3 kJ/mol; energy change +120 ± 3 kJ/mol
- F.N#CCC(O)(C#N)/C=C\F: Ea = 300 ± 3 kJ/mol; energy change +100 ± 3 kJ/mol  (loss of hydrogen fluoride)
- N#CC/C(C#N)=C/C(F)F.O: Ea = 307 ± 3 kJ/mol; energy change +62 ± 3 kJ/mol  (loss of water)
- CC#N.N#CC(=O)CC(F)F: Ea = 406 ± 3 kJ/mol; energy change +59 ± 3 kJ/mol
- CC(F)F.N#CCC(=O)C#N: Ea = 409 ± 3 kJ/mol; energy change +73 ± 3 kJ/mol
Start: CN[C@H](CC[C@@H](C)N=N)OC
- CNC(CC/C(C)=N\N)OC: Ea = 291 ± 3 kJ/mol; energy change -28 ± 3 kJ/mol  ([1,3] hydrogen shift)
- C/N=C/OC.CCC(C)N=N: Ea = 423 ± 3 kJ/mol; energy change +35 ± 3 kJ/mol
Start: C=CC(=O)CF.CCO
- CCOC/C=C(\O)CF: Ea = 75 ± 3 kJ/mol; energy change -44 ± 3 kJ/mol  (addition)
- CCOCCC(=O)CF: Ea = 168 ± 3 kJ/mol; energy change -70 ± 3 kJ/mol  (addition)
- CC(O)C/C=C(\O)CF: Ea = 212 ± 3 kJ/mol; energy change -78 ± 3 kJ/mol  (addition)
- OCCC/C=C(\O)CF: Ea = 222 ± 3 kJ/mol; energy change -69 ± 3 kJ/mol  (addition)
- CCOC(C)C(=O)CF: Ea = 229 ± 3 kJ/mol; energy change -70 ± 3 kJ/mol  (addition)
- CCCC(O)C(=O)CF: Ea = 364 ± 3 kJ/mol; energy change -105 ± 3 kJ/mol